Lowest calculated barriers found (gas phase, no zero-point energy; products apart; machine-learned potential, ±3 kJ/mol)

Reactions of C#CC(C=C)O/C=C/CF
  C=CC=C=CC(C=O)CF   Ea = 115 kJ/mol, ΔE = -102 kJ/mol  ([3,3] sigmatropic shift)
  C#C/C=C/CC(C=O)CF   Ea = 125 kJ/mol, ΔE = -95 kJ/mol  ([3,3] sigmatropic shift)
  C=C=CC=C.O=C=CCF   Ea = 195 kJ/mol, ΔE = -8 kJ/mol
  C#CC=C=C.O=CCCF   Ea = 229 kJ/mol, ΔE = 58 kJ/mol